Loss of hydrogen fluoride, calculated (gas phase, electronic energies; closed-shell steps only; ±0.6 kcal/mol)

(barrier; kcal/mol)
N[C@@]1(NO)N[C@H](F)OO1 → F.NC1(NO)N=COO1: 30.3
CCC(O)=C=C(C)F → CC#CC(=O)CC.F: 31.7
F[C@]1(S)[C@H](Cl)CO[C@@H]1Cl → F.S=C1[C@H](Cl)CO[C@@H]1Cl: 48.9
CC(F)P(N)C(C)(C)Br → C=CP(N)C(C)(C)Br.F: 55.0
CC[C@@]1(F)N[C@@H]1O → CCC1=NC1O.F: 58.9
CCC(F)C/N=C(\C)O → C/C=C/C/N=C(\C)O.F: 59.6
CCC(F)C/N=C(\C)O → CC/C=C/N=C(\C)O.F: 60.2
C=C1N(S)N(C)CC1(C)F → C=C1C(C)=CN(C)N1S.F: 60.9
C/C=C(/C)[C@@](C)(F)[C@H](C)N → C/C=C(C)\C(C)=C(\C)N.F: 61.3
C[C@@H](F)C[C@H](F)C=S → C=CCC(F)C=S.F: 63.0
CC(C)(F)C=C=CBr → CC(C)=CC#CBr.F: 65.7
CC(C)(F)C=C=CBr → CC(C)=C=C=CBr.F: 66.2
C=C1CC(F)(Cl)C1 → C=C1C=C(Cl)C1.F: 66.2
N[C@@H]1C(F)[C@H]1N → F.N=CC1[CH-][NH2+]1: 73.0
C/C=C1/CCC(F)N1CC → C/C=C1/CC=CN1CC.F: 86.6